Easiest reactions found, calculated (gas phase, no zero-point energy; closed-shell steps only; from a machine-learned potential, ±0.8 kcal/mol)

COC(=O)C(=C=C(C)C)NO
  COC(=O)C(=N)C(O)=C(C)C   Ea = 47 kcal/mol   ΔE -50 kcal/mol
  COC(=O)/C(C=C(C)C)=N\O   Ea = 52 kcal/mol   ΔE -22 kcal/mol
  COC1(O)C(=C(C)C)/C1=N\O   Ea = 57 kcal/mol   ΔE +33 kcal/mol